Loss of acetylene, calculated barrier (electronic energies, gas phase; relative to separate molecules; closed-shell steps only; ±0.7 kcal/mol)

barrier in kcal/mol
C#C[C@](N)(O)C[C@@H](N)O | C#C.NC(=O)CC(N)O | 49.4
C=CC(C=S)(CF)C(=S)CF | C#C.FC/C(S)=C(/C=S)CF | 55.8
C#CCNNC.NC(=O)Br | C#C.CN1CN1.N=C(O)Br | 73.2
C=CC(C=S)(CF)C(=S)CF | C#C.FCC(=S)/C(=C\S)CF | 59.6